Computed barriers and reaction energies (gas phase, no zero-point energy; relative to separate molecules; products in contact; closed-shell steps only; machine-learned potential)

C[C:1]1(C(F)=[S:2])O[CH2:3]1>>C[C:1]1=C(F)[S:2][CH2:3]O1
broken C1–C3; formed S2–C3
activation energy 45.5 ± 0.5 kcal/mol, ΔE = -8.8 ± 0.5 kcal/mol

FC(=S)[C:2]1([CH3:1])C[O:3]1>>FC(=S)[C:2](C[OH:3])=[CH2:1]
broken C1–H4, C2–O3; formed O3–H4
activation energy 62.0 ± 0.6 kcal/mol, ΔE = -13.0 ± 0.5 kcal/mol

C[C:1]1([C:2](F)=S)[CH2:3][O:4]1>>C[C:1]([CH2:3][C:2](F)=S)=[O:4]
broken C1–C2, C3–O4; formed C2–C3
activation energy 68.0 ± 2.1 kcal/mol, ΔE = -25.8 ± 0.5 kcal/mol

* * *

CC(=O)/[CH:1]=C(/[O-])[CH2:2][Br:3]>>CC(=O)[CH:1]1C(=O)[CH2:2]1.[Br-:3]
broken C2–Br3; formed C1–C2
activation energy 29.0 ± 0.6 kcal/mol, ΔE = +9.5 ± 0.7 kcal/mol

CC(=O)/[CH:1]=C(/[O-])[CH2:2][Br:3]>>CC(=O)[CH:1](C([O-])=[CH2:2])[Br:3]
broken C2–Br3; formed C1–Br3
activation energy 43.8 ± 2.3 kcal/mol, ΔE = +16.0 ± 0.6 kcal/mol

[O-]/C(=C/C([CH3:1])=[O:2])CBr>>[O-]/C(=C/C(=[CH2:1])[OH:2])CBr
broken C1–H3; formed O2–H3
activation energy 57.9 ± 0.6 kcal/mol, ΔE = +23.4 ± 0.6 kcal/mol

O=C([CH3:1])/[CH:2]=C(/[O-])CBr>>O=C(CBr)[CH2:2]C([O-])=[CH2:1]
broken C1–H3; formed C2–H3
activation energy 69.4 ± 0.6 kcal/mol, ΔE = +19.6 ± 0.6 kcal/mol

CC(=[O:1])/[CH:2]=C(/[O-])CBr>>CC([OH:1])=[C:2]=C([O-])CBr
broken C2–H3; formed O1–H3
activation energy 69.6 ± 0.6 kcal/mol, ΔE = +41.7 ± 0.6 kcal/mol

* * *

C=N/[C:1](C)=[CH:2]/P.NC1=C(O)N[NH:3]1>>C=N[C:1](C)([CH2:2]P)[N:3]1NC(O)=C1N
broken N3–H4; formed C1–N3, C2–H4
activation energy 56.4 ± 0.9 kcal/mol, ΔE = -20.5 ± 0.8 kcal/mol

* * *

F/[N:1]=[C:2](\Cl)SCl.OC(S)(Cl)C[OH:3]>>O[C@](S)(Cl)C[O:3][C@:2](Cl)(SCl)[NH:1]F
broken O3–H4; formed N1–H4, C2–O3
activation energy 49.1 ± 0.8 kcal/mol, ΔE = -9.7 ± 0.9 kcal/mol

F/[N:1]=[C:2](\Cl)SCl.OC(S)(Cl)C[OH:3]>>O[C@](S)(Cl)C[O:3][C@@:2](Cl)(SCl)[NH:1]F
broken O3–H4; formed N1–H4, C2–O3
activation energy 49.8 ± 0.9 kcal/mol, ΔE = -5.5 ± 0.8 kcal/mol

* * *

CC(C)(F)C1=CC=[CH:1]C1=[S:2]>>CC(C)(F)C1=C2[CH:1](C=C1)[S:2]2
formed C1–S2
activation energy 39.9 ± 0.8 kcal/mol, ΔE = +35.4 ± 0.7 kcal/mol

CC(C)(F)[C:1]1=CC=CC1=[S:2]>>CC(C)(F)[C:1]12C=CC=C1[S:2]2
formed C1–S2
activation energy 41.1 ± 0.7 kcal/mol, ΔE = +37.9 ± 0.7 kcal/mol

C[C:1](C)(C1=[CH:3]C=CC1=S)[F:2]>>C[C:1](C)=C1C(=S)C=C[CH:3]1[F:2]
broken C1–F2; formed F2–C3
activation energy 56.7 ± 0.7 kcal/mol, ΔE = -0.5 ± 0.7 kcal/mol

CC(F)([CH3:1])[C:2]1=[CH:3]C=CC1=S>>C[C@@]1(F)[CH2:1][C@@:2]12C(=S)C=C[CH2:3]2
broken C1–H4; formed C1–C2, C3–H4
activation energy 73.6 ± 2.1 kcal/mol, ΔE = +5.1 ± 0.7 kcal/mol

CC(F)([CH3:1])[C:2]1=[CH:3]C=CC1=S>>C[C@@]1(F)[CH2:1][C@:2]12C(=S)C=C[CH2:3]2
broken C1–H4; formed C1–C2, C3–H4
activation energy 76.9 ± 2.1 kcal/mol, ΔE = +8.1 ± 0.7 kcal/mol

CC(C)(F)C1=[CH:1]C=CC1=[S:2]>>CC(C)(F)C1=[C:1]=CC=C1[SH:2]
broken C1–H3; formed S2–H3
activation energy 117.6 ± 0.7 kcal/mol, ΔE = +66.3 ± 2.1 kcal/mol

* * *

C[C@@H]1C[C@H:2](C#[C:1]C)[O:4][CH2:3]1>>CC(C[CH:2]=C=[CH:1]C)[CH:3]=[O:4]
broken C2–O4, C3–H5; formed C1–H5
activation energy 55.3 ± 0.4 kcal/mol, ΔE = -1.4 ± 0.4 kcal/mol

CC#C[C@H:1]1C[C@@H](C)[CH2:2][O:3]1>>CC#C[CH2:1]CC(C)[CH:2]=[O:3]
broken C1–O3, C2–H4; formed C1–H4
activation energy 74.8 ± 2.0 kcal/mol, ΔE = -3.9 ± 0.4 kcal/mol